Loss of hydrogen cyanide, calculated reaction energy and barrier (gas phase, no zero-point energy; products apart; closed-shell steps only; machine-learned potential)

reaction energy, barrier in eV
C[C@]1(N)CC(=O)[C@](O)(C=N)C1 → C#N.C[C@]1(N)CC(=O)[C@@H](O)C1: 0.53 ± 0.03, 4.15 ± 0.04
C=N/C(O)=N/CCO → C#N.O[C]NCCO: 1.54 ± 0.02, 3.41 ± 0.03
C=NC(=O)N(C)CCSC → C#N.CSCCN(C)[C]O: 2.40 ± 0.03, 3.32 ± 0.04
C=CCC(C)(C#N)C(=O)O → C#N.C=C/C=C(\C)C(=O)O: 0.82 ± 0.03, 3.84 ± 0.09
COC1=C(C)C(C=N)CC1 → C#N.COC1CCC=C1C: 0.47 ± 0.03, 2.12 ± 0.03